Lowest calculated barriers found (electronic energies, gas phase; products apart)

reaction, barrier, reaction energy (eV)
O=[N+]([O-])NCCc1ccccc1>>[O-]/[N+](O)=N\CCc1ccccc1  1.72 ± 0.04  0.41 ± 0.04
O=[N+]([O-])NCCc1ccccc1>>N=CCc1ccccc1.O=NO  2.37 ± 0.04  0.16 ± 0.04
O=[N+]([O-])NCCc1ccccc1>>N=[N+]([O-])OCCc1ccccc1  3.10 ± 0.04  0.69 ± 0.04
O=[N+]([O-])NCCc1ccccc1>>C=N.O=NOCc1ccccc1  3.27 ± 0.09  0.76 ± 0.04
O=[N+]([O-])CCc1ccc(C(F)(F)F)cc1>>C=Cc1ccc(C(F)(F)F)cc1.O=NO  2.25 ± 0.05  0.75 ± 0.05
O=[N+]([O-])CCc1ccc(C(F)(F)F)cc1>>[O-]/[N+](O)=C\Cc1ccc(C(F)(F)F)cc1  2.86 ± 0.05  0.53 ± 0.05
O=[N+]([O-])CCc1ccc(C(F)(F)F)cc1>>O=NOCCc1ccc(C(F)(F)F)cc1  2.87 ± 0.05  0.09 ± 0.05
O=[N+]([O-])CCc1ccc(C(F)(F)F)cc1>>C=[N+]([O-])OCc1ccc(C(F)(F)F)cc1  3.84 ± 0.10  1.08 ± 0.05